Calculated reactions, lowest barriers found (gas phase, no zero-point energy; reactants and products apart; closed-shell steps only; from a machine-learned potential)

**C[C@]1(O[SiH3])C[C@H]1S**
* C=C(C)C=S.O[SiH3], Ea = 56.1 ± 0.6 kcal/mol   ΔE +0.6 ± 0.5 kcal/mol
* CC(C)(C=S)O[SiH3], Ea = 60.4 ± 2.1 kcal/mol   ΔE -9.9 ± 0.5 kcal/mol
* C/C(=[O+]\[SiH2-])C(C)S, Ea = 68.5 ± 0.6 kcal/mol   ΔE +29.7 ± 0.5 kcal/mol
* C=C1CC1S.O[SiH3], Ea = 79.1 ± 0.5 kcal/mol   ΔE +26.4 ± 0.5 kcal/mol
* CC1=CC1S.O[SiH3], Ea = 79.4 ± 0.5 kcal/mol   ΔE +35.1 ± 0.5 kcal/mol
* CC1(O[SiH3])C=C1.S, Ea = 86.7 ± 0.6 kcal/mol   ΔE +41.6 ± 0.5 kcal/mol
* C[C@H]1C[C@@]1(S)O[SiH3], Ea = 107.8 ± 0.5 kcal/mol   ΔE -0.6 ± 0.5 kcal/mol


**C=N[Si](C)(C)Cl.CP(C)C=O**
* C=N[Si@](C)(Cl)O[C@H](C)P(C)C, Ea = 53.9 ± 0.8 kcal/mol   ΔE -39.2 ± 0.8 kcal/mol
* C=N[Si@](C)(Cl)O[C@@H](C)P(C)C, Ea = 60.9 ± 0.8 kcal/mol   ΔE -37.6 ± 0.8 kcal/mol
* C=N[Si@](C)(Cl)C[C@@H](O)P(C)C, Ea = 74.2 ± 0.8 kcal/mol   ΔE -13.0 ± 0.8 kcal/mol
* CP(C=O)CCN[Si](C)(C)Cl, Ea = 78.6 ± 0.8 kcal/mol   ΔE -24.8 ± 0.8 kcal/mol


**NC1(Cl)C=CCC1**
* Cl.N=C1C=CCC1, Ea = 16.3 ± 0.5 kcal/mol   ΔE +12.3 ± 0.5 kcal/mol
* ClC1=CC=CC1.N, Ea = 61.9 ± 0.5 kcal/mol   ΔE +17.5 ± 0.5 kcal/mol
* Cl[C@]12CCC[C@H]1N2, Ea = 84.0 ± 0.5 kcal/mol   ΔE +14.8 ± 0.5 kcal/mol


**CN[N+]1=C=C([O-])OC1=S**
* C=N.O=C1C=NC(=S)O1, Ea = 40.2 ± 0.6 kcal/mol   ΔE -29.6 ± 0.6 kcal/mol
* C=N.O=C=C=NC(=O)S, Ea = 68.7 ± 0.7 kcal/mol   ΔE +15.8 ± 0.6 kcal/mol